Computed reactions and their energies (gas phase, electronic energies; reactants and products apart; closed-shell steps only; from a machine-learned potential, ±0.6 kcal/mol)

ClC1=CCOC1.S=C/C(Br)=C/Cl
  Cl[C@@H]1C(Br)=CS[C@@H]2COC[C@]12Cl   ΔE = -41 kcal/mol
  Cl[C@@H]1C(Br)=CS[C@@]2(Cl)COC[C@@H]12   ΔE = -41 kcal/mol
  Cl/C=C(\Br)CSC1COC=C1Cl   ΔE = -23 kcal/mol
  S[C@@H](/C(Br)=C/Cl)[C@H]1COC=C1Cl   ΔE = -24 kcal/mol
  Cl/C=C(\Br)CSC1(Cl)C=COC1   ΔE = -23 kcal/mol

CPC(C)(Cl)OCCl
  C/P=C(/C)OCCl.Cl   ΔE = +16 kcal/mol
  C=C(OCCl)PC.Cl   ΔE = +20 kcal/mol
  C/P=C(\C)OCCl.Cl   ΔE = +16 kcal/mol
  C/P=C(/C)Cl.OCCl   ΔE = +13 kcal/mol
  C/P=C(\C)Cl.OCCl   ΔE = +16 kcal/mol
  CPC(C)=O.ClCCl   ΔE = +7 kcal/mol

C=C=CC1(F)CCN1
  C=C=CC1=NCC1.F   ΔE = +11 kcal/mol
  C#CC.FC1=NCC1   ΔE = +20 kcal/mol
  C=C1C=C(F)NCC1   ΔE = -39 kcal/mol
  C#CC.FC1=CCN1   ΔE = +34 kcal/mol
  C#C/C=C(\F)NCC   ΔE = -4 kcal/mol

C=NCO/C(C)=N\S
  C=NCN(S)C(C)=O   ΔE = -14 kcal/mol
  CC1=NSCNCO1   ΔE = -15 kcal/mol
  C=NCO.CC#[N+][S-]   ΔE = +26 kcal/mol
  C=NCOC(=C)NS   ΔE = +14 kcal/mol
  CC1(NS)C=NCO1   ΔE = -12 kcal/mol

C=C=C1NC(C)=C1C
  C=CC1=C(C)C(C)=N1   ΔE = +2 kcal/mol
  C=[C-]C1=C(C)C(=C)[NH2+]1   ΔE = +40 kcal/mol
  C#CC1=C(C)C(C)N1   ΔE = -1 kcal/mol

ClC1=NO[SiH2]CC1
  Cl/N=C1\CC[SiH2]O1   ΔE = -17 kcal/mol
  O[SiH]1CCC(Cl)=N1   ΔE = -68 kcal/mol

BCNC1=CN(N)C1C
  BCNC(=C\C)/C=N/N   ΔE = -21 kcal/mol
  BCNC(=C)C(C)N=N   ΔE = -16 kcal/mol
  BC/N=C\[CH-]/[N+](N)=C\C   ΔE = +13 kcal/mol

CCCS.CSSCS
  CCCSSC.SCS   ΔE = 0 kcal/mol